Isomers, calculated energies in kcal/mol (electronic energies, gas phase; best shapes found; ±0.6 kcal/mol)

C=C=C(Br)C=C  0
C#C/C(Br)=C\C  0
CC=C=C=CBr  8
C/C=C1C=C\1Br  26

CC1COC=C(CN)C1  0
C=C(C)CC(C=O)CN  6
C=C(C)C/C(=C\O)CN  13
C[C@@H]1COC[C@@]2(CN2)C1  14
C=C(CN)CO/C=C/C  24

O=C(O)CC/C=N\B(O)O  0
O=C(O)CC1CN1B(O)O  10
C=[N+]([CH-]CC(=O)O)B(O)O  38

C/C(N)=C\C=N  0
C=C(N)/C=C/N  4
NC1=CC(N)C1  16
CC(N)C=C=N  16
NC1=CC([NH3+])[CH-]1  79

C=NC(F)c1ccc(C)cc1  0
C/C(=N/F)c1ccc(C)cc1  28
Cc1ccc(/C=C/NF)cc1  43
Cc1ccc(C2CN2F)cc1  52
CC12C=CC(=CCN1F)C=C2  110

C=C1CC(=N)CO1  0
C=C(C)OCC#N  1
C=C=NCC(C)=O  9